Loss of hydrogen: 6 computed examples (electronic energies, gas phase; products apart, ions in contact; closed-shell steps only; from a machine-learned potential)

(barrier, reaction energy; kcal/mol)
- CC(C)CC#[O+] → CC(C)=CC#[O+].[H][H]: 65.8 ± 0.2, 23.3 ± 0.2
- C[C@H](O)[C@H](S)CN1CCNS1 → C[C@H](O)[C@@H]1S[C@H]1N1CCNS1.[H][H]: 66.9 ± 0.8, 32.5 ± 0.8
- CSCN=C=N → CS/C=N/C#N.[H][H]: 77.5 ± 0.4, 22.1 ± 0.4
- CCCN=C=N → CC/C=N\C#N.[H][H]: 79.3 ± 0.4, 27.2 ± 0.4
- CCO/C(O)=C(\C)O → C=C(O)C(=O)OCC.[H][H]: 82.8 ± 0.3, 4.6 ± 0.3
- CCC(C)(CC)OC=S → CCC1(C)CCC(=S)O1.[H][H]: 89.4 ± 0.6, 9.6 ± 0.7